Calculated reaction energies (gas phase, electronic energies; reactants and products apart; closed-shell steps only; machine-learned potential)

C/C(Br)=C/C(C)(N)O

| product | reaction energy (kJ/mol) | kind |
|---|---|---|
| CC(=O)/C=C(/C)Br.N | 29 ± 2 | loss of ammonia |
| CC(=N)/C=C(/C)Br.O | 44 ± 2 | loss of water |

CC(O)(F)P.CNCC(C)=O

| product | reaction energy (kJ/mol) | kind |
|---|---|---|
| CNC[C@](C)(O)P[C@@](C)(O)F | -58 ± 3 | addition |

C/C(F)=N/CCCO

| product | reaction energy (kJ/mol) | kind |
|---|---|---|
| CC1(F)NCCCO1 | -48 ± 2 |  |
| C=CO.C=NC(C)F | 126 ± 2 |  |
| C=C(F)NCCCO | 50 ± 2 | [1,3] hydrogen shift |
| C=CC/N=C(/C)F.O | 64 ± 2 | loss of water |
| C=O.CC/N=C(/C)F | 86 ± 2 | loss of formaldehyde |

CC(C)[C@H]1C[C@@H]1Br

| product | reaction energy (kJ/mol) | kind |
|---|---|---|
| C=CC(Br)C(C)C | -33 ± 2 |  |
| CC(C)/C=C/CBr | -34 ± 2 |  |

C/C=C1/[C@@H]2C[C@H]12.C=C[C@H]1C[C@@H]1O

| product | reaction energy (kJ/mol) | kind |
|---|---|---|
| C=C[C@]1([C@@H](C)[C@H]2C[C@@H]2O)[C@H]2C[C@H]21 | -125 ± 2 | addition |
| C[C@@H]([C@H]1C[C@@H]1O)[C@H](C)C1=C2C[C@@H]21 | -12 ± 2 | addition |

C=CN(C)C(NO)/C(O)=C/O

| product | reaction energy (kJ/mol) | kind |
|---|---|---|
| C[C@H]1[C@@H](O)C(=O)[C@@H](NO)N1C | -92 ± 3 |  |
| C=CN=C.OC/C(O)=C\NO | 101 ± 3 |  |
| C=CN(C)[C@H]1N(O)[C@]1(O)CO | 42 ± 3 |  |

COc1ccc(C(N)Cc2ccco2)cc1

| product | reaction energy (kJ/mol) | kind |
|---|---|---|
| COc1ccc(C=N)cc1.Cc1ccco1 | 57 ± 5 |  |

O=C1CCNC=C1NS

| product | reaction energy (kJ/mol) | kind |
|---|---|---|
| OC12CCNC=C1NS2 | 123 ± 3 |  |
| O=C1CCNC/C1=[NH+]/[S-] | 73 ± 3 | [1,4] hydrogen shift |
| C=N/C=C(/NS)C(=C)O | 120 ± 3 |  |
| O=C1CCNC/C1=N/S | 28 ± 3 | [1,3] hydrogen shift |